Lowest calculated barriers found (electronic energies, gas phase; relative to separate molecules; ±0.6 kcal/mol)

product, barrier, reaction energy (kcal/mol)

Reactions of C=NC[Si](C)(C)C.O
C[Si](C)(C)CNCO	45.0	-10.0  (addition)
CN(O)C[Si](C)(C)C	81.8	22.8  (addition)